Isomers by computed energy, kcal/mol (gas phase, no zero-point energy; best shapes found; ±0.6 kcal/mol)

| isomer | energy |
|---|---|
| CC(C)(C)CC(=O)F | 0.0 |
| CC(C)(C)C(=O)CF | 19.6 |
| CC(C)(C)[C@@H]1O[C@@H]1F | 37.9 |